Calculated relative energies of isomers, kJ/mol (electronic energies, gas phase; best shapes found; ±3 kJ/mol)

isomer,energy
B[Si@@]1(C)OC[C@@](Cl)([C@]2(C)OC=NO2)O1,0
C[C@@]1(/C(Cl)=[O+]\[BH2-][Si@]2(C)CO2)OC=NO1,250
C=C(O/N=C\O)/C(Cl)=[O+]\[BH2-][Si]1(C)CO1,288

isomer,energy
C=C1C(Cl)NCN1C=S,0
C=NC(Cl)C(=C)NC=S,59
C=NC(Cl)/C(C)=N/C=S,86
C=[NH+]C(Cl)C(=C)/N=C/[S-],238

isomer,energy
CC(C)(C#N)/C=C(\CO)O[SiH3],0
CC1(C)C2=C1C(CO)O[SiH2]N2,66
CC1(C)C(=N)/C1=C(/CO)O[SiH3],166

isomer,energy
CCNC(=S)/C(N)=N/CF,0
CCSC(=N)/C(N)=N/CF,49
CCSC(=[NH2+])C(=N)[N-]CF,165

isomer,energy
CC1=CC(=O)CC1(C)Cl,0
Cc1cc(CCl)oc1C,32
C=C1C=C(C)C(C)(Cl)O1,62
C[C@]12C[C@H]([C]O1)[C@@]2(C)Cl,336
C[C@@]12CC(=C[C@@]1(C)Cl)O2,438

isomer,energy
CCC(O)(O)C(=O)S,0
CCC(O)(O)C(O)=S,15
CC[C@@]1(O)O[C@]1(O)S,106